Calculated start, saddle point and product (gas phase, no zero-point energy; ±3 kJ/mol)

C=C(N)C(C)C#CON → C#CN.CC=C=CON

19
reactant, positions in Å
C 0.156 1.952 0.052
C 0.907 1.038 -0.568
N 1.830 1.355 -1.574
C 0.776 -0.455 -0.353
C 0.217 -1.142 -1.608
C -0.018 -0.800 0.827
C -0.668 -1.146 1.781
O -1.361 -1.514 2.831
N -2.723 -1.006 2.787
H -0.591 1.650 0.766
H 0.278 3.006 -0.154
H 2.055 2.337 -1.616
H 2.669 0.797 -1.550
H 1.787 -0.843 -0.179
H 0.190 -2.220 -1.464
H -0.796 -0.789 -1.796
H 0.829 -0.909 -2.475
H -2.609 0.001 2.699
H -3.080 -1.328 1.889

19
transition state, 303 kJ/mol above the reactant
C 0.051 1.735 0.256
C 0.834 1.117 -0.499
N 1.718 1.247 -1.547
C 0.828 -0.968 -0.346
C 0.412 -1.453 -1.716
C 0.013 -1.205 0.725
C -0.706 -0.507 1.528
O -1.398 -0.719 2.667
N -2.675 -0.061 2.648
H -0.613 0.624 1.120
H -0.358 2.623 0.682
H 2.076 2.184 -1.642
H 2.459 0.566 -1.566
H 1.898 -0.996 -0.140
H 0.649 -2.511 -1.825
H -0.662 -1.328 -1.843
H 0.920 -0.906 -2.505
H -2.468 0.925 2.505
H -3.127 -0.383 1.795

19
product, 131 kJ/mol relative to the reactant
C -2.379 2.469 -0.030
C -1.553 1.891 -0.693
N -0.671 1.202 -1.454
C 1.734 -1.775 -0.323
C 1.309 -1.988 -1.747
C 1.135 -0.978 0.526
C 0.585 -0.187 1.415
O -0.375 -0.636 2.292
N -1.303 0.388 2.656
H 0.883 0.850 1.536
H -3.129 2.978 0.521
H -0.124 1.785 -2.067
H -0.087 0.577 -0.913
H 2.600 -2.334 0.020
H 1.122 -3.046 -1.928
H 0.402 -1.436 -1.981
H 2.098 -1.679 -2.433
H -0.755 1.110 3.117
H -1.638 0.792 1.783

Bond lengths, start to saddle to product (Å; atoms in order): C1–H10 1.08, 1.56, 3.96; C2–C4 1.51, 2.09, 4.94; C7–H10 2.98, 1.21, 1.09


C#CC(OC)(OC)C(N)OC → C=C=C(OC)C(N)OC.C=O (loss of formaldehyde)

24
reactant, positions in Å
C 0.721 -1.319 -2.312
C 0.302 -0.578 -1.458
C -0.288 0.312 -0.435
O 0.522 1.431 -0.162
C 1.931 1.231 -0.089
O -1.526 0.798 -0.853
C -1.498 1.569 -2.046
C -0.614 -0.475 0.854
N -1.175 0.350 1.890
O 0.588 -1.057 1.279
C 0.387 -2.052 2.265
H 1.101 -1.974 -3.056
H 2.356 2.225 0.017
H 2.306 0.770 -1.001
H 2.201 0.617 0.767
H -1.124 0.976 -2.882
H -2.527 1.857 -2.235
H -0.882 2.457 -1.920
H -1.345 -1.247 0.591
H -2.128 0.591 1.650
H -0.651 1.217 1.936
H -0.130 -1.643 3.132
H -0.193 -2.883 1.854
H 1.370 -2.410 2.554

24
transition state, 187 kJ/mol above the reactant
C 1.424 -0.527 -1.842
C 0.214 -0.538 -1.473
C -0.546 0.097 -0.492
O 0.634 1.405 0.086
C 1.905 1.320 -0.156
O -1.605 0.862 -0.802
C -1.503 1.552 -2.042
C -0.806 -0.624 0.830
N -1.242 0.246 1.890
O 0.382 -1.276 1.166
C 0.211 -2.206 2.219
H 2.118 -1.048 -2.470
H 2.348 2.155 -0.705
H 2.023 0.413 -1.148
H 2.539 0.848 0.599
H -1.416 0.842 -2.864
H -2.416 2.130 -2.138
H -0.637 2.210 -2.026
H -1.604 -1.355 0.644
H -2.198 0.533 1.733
H -0.662 1.076 1.878
H -0.144 -1.714 3.123
H -0.500 -2.986 1.932
H 1.183 -2.655 2.397

24
product, 28 kJ/mol relative to the reactant
C 1.515 -0.217 -2.118
C 0.413 -0.156 -1.412
C -0.677 -0.104 -0.684
O 1.182 2.388 1.206
C 2.104 1.646 0.959
O -1.860 0.450 -1.082
C -1.843 1.017 -2.381
C -0.809 -0.644 0.723
N -1.183 0.354 1.699
O 0.417 -1.232 1.062
C 0.328 -2.030 2.228
H 1.726 -1.059 -2.764
H 3.089 2.051 0.678
H 2.256 0.573 -2.078
H 1.990 0.555 0.996
H -1.610 0.260 -3.130
H -2.836 1.418 -2.552
H -1.099 1.814 -2.441
H -1.603 -1.402 0.711
H -2.145 0.629 1.560
H -0.601 1.180 1.591
H -0.030 -1.447 3.076
H -0.347 -2.875 2.063
H 1.327 -2.404 2.427

Bond lengths, start to saddle to product (Å; atoms in order): C3–O4 1.41, 1.85, 3.64; C5–H14 1.09, 1.35, 3.22; C1–H14 2.93, 1.31, 1.08